Computed reactions, easiest found (gas phase, electronic energies; products apart; ±0.6 kcal/mol)

{
 "reactant": "C=C(F)C1N=C=C(NC)O1",
 "reactions_kcal_mol": [
  {
   "product": "C=C(F)C=[N+]=C=C([O-])NC",
   "barrier": 4,
   "reaction_energy": -21,
   "type": "ring opening"
  },
  {
   "product": "C=C(F)C=O.CN[C]C#N",
   "barrier": 46,
   "reaction_energy": 6,
   "type": "retro-[3+2] cycloaddition"
  },
  {
   "product": "[C-]#[N+]C(O/C=N/C)C(=C)F",
   "barrier": 77,
   "reaction_energy": -17
  }
 ]
}

{
 "reactant": "C[C@@]1(F)OC(=O)[C@H]1Cl",
 "reactions_kcal_mol": [
  {
   "product": "C/C(F)=C\\Cl.O=C=O",
   "barrier": 42,
   "reaction_energy": -8,
   "type": "retro-[2+2] cycloaddition"
  },
  {
   "product": "CC(=O)F.O=C=CCl",
   "barrier": 47,
   "reaction_energy": 24,
   "type": "retro-[2+2] cycloaddition"
  },
  {
   "product": "CC(=O)C(Cl)C(=O)F",
   "barrier": 52,
   "reaction_energy": -4
  },
  {
   "product": "C=C1OC(=O)C1Cl.F",
   "barrier": 66,
   "reaction_energy": 24,
   "type": "loss of hydrogen fluoride"
  },
  {
   "product": "CC(O)(F)C(Cl)=C=O",
   "barrier": 78,
   "reaction_energy": 18
  }
 ]
}